Calculated reactions, lowest barriers found (gas phase, no zero-point energy; reactants and products apart; closed-shell steps only)

reactant: C=CO.CC(=O)OC(F)(F)F
product: CC(O)(CC=O)OC(F)(F)F
reaction energy: -47 ± 3 kJ/mol
barrier: 92 ± 3 kJ/mol

reactant: C=CO.CC(=O)OC(F)(F)F
product: C=C(OC(C)O)OC(F)(F)F
reaction energy: +14 ± 3 kJ/mol
barrier: 169 ± 3 kJ/mol

reactant: C=CO.CC(=O)OC(F)(F)F
product: CC(OCC=O)OC(F)(F)F
reaction energy: 0 ± 3 kJ/mol
barrier: 250 ± 3 kJ/mol

reactant: CC(C)(C)CC=O
product: C=C(C)C.C=CO
reaction energy: +130 ± 1 kJ/mol
barrier: 250 ± 1 kJ/mol

reactant: CC(C)(C)CC=O
product: CC(C)(C)/C=C/O
reaction energy: +34 ± 1 kJ/mol
barrier: 291 ± 1 kJ/mol

reactant: CC(C)(C)CC=O
product: CC(=O)C(C)(C)C
reaction energy: -27 ± 1 kJ/mol
barrier: 349 ± 8 kJ/mol

reactant: CC(C)(C)CC=O
product: CC(C)(C)C=C=O.[H][H]
reaction energy: +144 ± 1 kJ/mol
barrier: 356 ± 1 kJ/mol

reactant: CC(C)(C)CC=O
product: C=COC(C)(C)C
reaction energy: +61 ± 1 kJ/mol
barrier: 362 ± 8 kJ/mol

reactant: CC(C)(C)CC=O
product: C=C(C)C.CC=O
reaction energy: +91 ± 1 kJ/mol
barrier: 362 ± 1 kJ/mol

reactant: CC(C)(C)CC=O
product: CC1(C)CC(O)C1
reaction energy: +52 ± 1 kJ/mol
barrier: 372 ± 1 kJ/mol

reactant: CSC(O)(Cl)NO
product: CSC(=O)NO.Cl
reaction energy: -26 ± 2 kJ/mol
barrier: 35 ± 2 kJ/mol

reactant: CSC(O)(Cl)NO
product: CS/C(O)=N/O.Cl
reaction energy: 0 ± 2 kJ/mol
barrier: 99 ± 2 kJ/mol

reactant: CSC(O)(Cl)NO
product: CS.O/N=C(/O)Cl
reaction energy: +52 ± 2 kJ/mol
barrier: 245 ± 2 kJ/mol

reactant: CSC(O)(Cl)NO
product: CS/C(Cl)=N/O.O
reaction energy: +22 ± 2 kJ/mol
barrier: 266 ± 2 kJ/mol